[R]c1ccccn1 with ozone (cycloaddition): computed barriers against R (gas phase, electronic energies; relative to separate molecules; lowest routes found; machine-learned potential, ±0.9 kcal/mol)

R = 2-hydroxyethyl: O=[O+][O-].OCCc1ccccn1 → OCCC1=NC=C[C@@H]2OOO[C@H]12

| R | barrier (kcal/mol) | reaction energy (kcal/mol) |
|---|---|---|
| hydroxy | 12.2 | -24.0 |
| methoxymethyl | 13.2 | -22.3 |
| propynyl | 13.2 | -21.8 |
| trifluoromethoxy | 13.6 | -22.7 |
| bromo | 13.9 | -22.1 |
| formyl | 13.9 | -19.9 |
| silyl | 13.9 | -21.0 |
| carbamoyl | 14.1 | -19.5 |
| 4-fluorophenyl | 14.2 | -23.1 |
| H | 14.3 | -20.6 |
| chloromethyl | 14.4 | -22.6 |
| methylsulfinyl | 14.8 | -19.0 |
| aminomethyl | 15.4 | -23.1 |
| 2-hydroxyethyl | 18.1 | -22.1 |